Loss of water: 10 computed examples (gas phase, no zero-point energy; products apart; closed-shell steps only; from a machine-learned potential)

(reaction energy, barrier; eV)
OCC(O)C[SiH3] | O.OC/C=C/[SiH3] | +0.66 ± 0.02 | 2.77 ± 0.02
C=CC[C@H](O)[C@@H](C)O | C=CC/C=C(/C)O.O | +0.38 ± 0.01 | 3.49 ± 0.01
OCC1(O)NC=CO1 | O.OCc1ncco1 | -0.14 ± 0.02 | 1.95 ± 0.02
CN(C)CC(O)CO | CN(C)/C=C\CO.O | +0.68 ± 0.02 | 3.27 ± 0.02
Nc1ccc(CC(O)CO)cc1 | Nc1ccc(C/C=C/O)cc1.O | +0.60 ± 0.04 | 3.42 ± 0.04
C[C@H](O)[C@@H](O)c1ccc(Cl)cc1 | C=CC(O)c1ccc(Cl)cc1.O | +0.80 ± 0.04 | 3.23 ± 0.04
OCC(O)CC(F)(F)F | O.OC/C=C\C(F)(F)F | +0.89 ± 0.03 | 3.02 ± 0.03
C[C@H](O)[C@H](O)CO | CC(O)/C=C\O.O | +0.44 ± 0.01 | 3.18 ± 0.01
CO[C@H](N)[C@@](O)(S)Br | COC(N)C(=S)Br.O | +0.55 ± 0.02 | 1.71 ± 0.02
CC#CC[C@H](O)[C@H](O)Cl | CC#C/C=C/C(O)Cl.O | +0.69 ± 0.03 | 3.27 ± 0.03